Loss of hydrogen fluoride, calculated barrier and reaction energy (electronic energies, gas phase; products apart; closed-shell steps only; from a machine-learned potential, ±0.6 kcal/mol)

barrier, reaction energy in kcal/mol
C=C=C1N[C@@]1(F)[C@@H](O)Cl → C=C=C1N/C1=C(\O)Cl.F: 76, 27
C=C=C(C)OC(C)(O)F → C=C=C(C)OC(C)=O.F: 36, 2
N=C=C1CCC1(F)F → F.N#CC1=C(F)CC1: 53, -5
CC/C(NC)=C(\F)NN → CCC(=C=NN)NC.F: 56, 17
CC1=C(O)OC(F)C1 → Cc1ccoc1O.F: 56, 7